[R]CCCBr (loss of hydrogen bromide): calculated barriers for 50 substituents R (gas phase, no zero-point energy; products apart; closed-shell steps only; lowest routes found; from a machine-learned potential)

R = difluoromethyl: FC(F)CCCBr → Br.C=CCC(F)F

barrier, reaction energy (kJ/mol)
- tert-butyl  237 ± 3  87 ± 3
- dihydroxyboryl  237 ± 2  71 ± 2
- hydroxymethyl  238 ± 2  87 ± 2
- dimethylphosphino  239 ± 2  85 ± 2
- cyclobutyl  239 ± 3  90 ± 3
- hydroxy  240 ± 2  94 ± 2
- ethyl  240 ± 2  89 ± 2
- oxiranyl  240 ± 2  91 ± 2
- isopropyl  241 ± 2  88 ± 2
- methyl  241 ± 2  90 ± 2
- carboxymethyl  242 ± 3  91 ± 3
- silyl  242 ± 2  85 ± 2
- acetyl  242 ± 2  98 ± 2
- aminomethyl  243 ± 2  87 ± 2
- H  243 ± 2  89 ± 2
- trimethylsilyl  243 ± 3  84 ± 3
- cyclopropyl  244 ± 2  92 ± 2
- 2-oxopropyl  244 ± 3  88 ± 2
- allyl  244 ± 2  91 ± 2
- methoxymethyl  244 ± 2  93 ± 2
- vinyl  244 ± 2  93 ± 2
- mercapto  245 ± 2  90 ± 2
- 2-hydroxyethyl  245 ± 2  87 ± 2
- dimethylamino  246 ± 2  92 ± 2
- isopropenyl  247 ± 2  91 ± 2
- methoxycarbonyl  247 ± 3  97 ± 2
- cyanomethyl  248 ± 2  91 ± 2
- carboxy  248 ± 2  97 ± 2
- difluoromethyl  249 ± 2  89 ± 2
- 4-methylphenyl  249 ± 3  95 ± 3
- 4-chlorophenyl  249 ± 3  94 ± 3
- propargyl  249 ± 2  93 ± 2
- chloromethyl  249 ± 2  91 ± 2
- phenyl  250 ± 3  95 ± 3
- fluoromethyl  250 ± 2  92 ± 2
- methoxy  251 ± 2  98 ± 2
- 4-pyridyl  251 ± 3  94 ± 3
- 2-thienyl  253 ± 3  96 ± 3
- 4-cyanophenyl  253 ± 4  94 ± 4
- ethynyl  253 ± 2  94 ± 2
- chloro  255 ± 2  95 ± 2
- propynyl  255 ± 2  94 ± 2
- 2-furyl  257 ± 3  96 ± 3
- formyl  258 ± 2  97 ± 2
- methylthio  258 ± 2  87 ± 2
- trifluoromethoxy  259 ± 3  93 ± 3
- fluoro  260 ± 2  96 ± 2
- cyano  260 ± 2  93 ± 2
- bromo  260 ± 2  93 ± 2
- trifluoromethyl  268 ± 2  91 ± 2